Isomers by computed energy, kcal/mol (electronic energies, gas phase; best shapes found; from a machine-learned potential, ±0.6 kcal/mol)

NCCC(Cl)C(N)=S < N[C@@]1(S)NCC[C@@H]1Cl < N=C(S)C(Cl)CCN < NCC/C(Cl)=C(/N)S
0, 6, 13, 15

---

CS/C(CO)=N/O < CS/C(CO)=[NH+]/[O-] < CSC(CO)N=O < CSC1(NO)CO1
0, 9, 19, 26

---

NN1C[SiH2]C(Cl)=C(Br)C1 < C/C(Br)=C(\Cl)[SiH2]CN=N < C=C(Br)C1(Cl)[SiH2]CN1N
0, 6, 16

---

COC1=C(C)[C@@H]2CC[C@H]1C2 < COC1=CCC[C@@H]2C[C@]12C < C=C[C@H]1CC=C(C)[C@@H]1OC
0, 7, 9

---

C=CC/C(CC(C)=O)=N\O < C=CC/C(CCC=O)=N\O < C=CC/C(CC1CO1)=N\O
0, 7, 28

---

CO[C@@]1(C)COCN[C@@H]1S < C=N[C@H](S)[C@](C)(CO)OC < CO[C@@]1(C)COC[NH2+][C@@H]1[S-]
0, 11, 15